Calculated relative energies of isomers, kcal/mol (gas phase, electronic energies; best shapes found; from a machine-learned potential, ±0.5 kcal/mol)

| isomer | energy |
|---|---|
| O=C(O)[C@H]1C[C@@H]2CC[C@H]1O2 | 0.0 |
| C=C1CCC(OC(=O)O)C1 | 2.2 |
| O=C(O)O[C@@H]1CC[C@H]2C[C@H]21 | 7.5 |

---

| isomer | energy |
|---|---|
| CC1=NC[C@@H](C)[C@H]1C | 0.0 |
| C=C/C(C)=N\CCC | 21.5 |
| C=C=NCC(C)CC | 29.8 |